Computed reactant, transition state and product (electronic energies, gas phase; ±0.7 kcal/mol)

COCC(C)SC(=O)OC → C=CCOC.COC(O)=S

Start (Å)
C -2.5 -0.4 -1.4
O -1.3 -0.5 -0.8
C -1.3 -1.5 0.2
C 0.1 -1.5 0.9
C 1.2 -2.0 -0.0
S 0.5 0.0 1.8
C 1.0 1.2 0.5
O 1.4 0.9 -0.6
O 1.1 2.4 1.1
C 1.7 3.4 0.3
H -2.9 -1.4 -1.8
H -2.5 0.3 -2.2
H -3.3 -0.1 -0.7
H -2.0 -1.2 1.0
H -1.5 -2.5 -0.1
H -0.0 -2.2 1.7
H 0.9 -3.0 -0.3
H 1.2 -1.4 -0.9
H 2.1 -2.0 0.5
H 1.1 3.5 -0.6
H 1.6 4.3 0.9
H 2.7 3.1 -0.0

Saddle point (Å), 51.5 kcal/mol above the start
C -3.1 -1.5 -1.3
O -1.7 -1.3 -1.0
C -1.3 -1.8 0.3
C 0.1 -1.4 0.5
C 1.0 -1.3 -0.5
S -0.3 0.8 1.5
C 0.9 1.6 0.7
O 1.5 1.2 -0.3
O 1.3 2.8 1.2
C 2.4 3.4 0.5
H -3.3 -2.6 -1.3
H -3.3 -1.1 -2.2
H -3.7 -1.1 -0.5
H -2.0 -1.4 1.1
H -1.4 -2.9 0.3
H 0.4 -1.7 1.5
H 0.7 -1.5 -1.5
H 1.2 0.0 -0.5
H 2.0 -1.6 -0.3
H 2.1 3.6 -0.5
H 2.5 4.4 1.1
H 3.3 2.8 0.6

Product (Å), 25.4 kcal/mol from the start
C -2.7 -1.5 -1.5
O -1.3 -1.6 -1.3
C -1.1 -2.0 -0.0
C 0.4 -2.0 0.2
C 1.3 -1.7 -0.7
S -0.6 1.0 2.2
C 0.5 1.8 1.3
O 1.2 1.2 0.3
O 0.8 3.1 1.5
C 1.8 3.7 0.7
H -3.2 -2.4 -1.4
H -2.9 -1.1 -2.6
H -3.2 -0.7 -0.9
H -1.5 -1.4 0.7
H -1.5 -3.0 0.1
H 0.7 -2.3 1.2
H 1.0 -1.5 -1.7
H 0.9 0.3 0.2
H 2.4 -1.8 -0.5
H 1.5 3.6 -0.4
H 1.9 4.7 1.0
H 2.8 3.1 0.8

Changing bonds at start, saddle and product (Å; atoms numbered as listed): C4–S6 1.82, 2.50, 3.77; C5–H18 1.08, 1.35, 2.27; O8–H18 2.34, 1.24, 0.97